Calculated barriers (gas phase, electronic energies; machine-learned potential, ±0.6 kcal/mol)

CCC/C=C/C([NH2:1])=[O:2] → CCC/C=C/C(=[NH:1])[OH:2] ([1,3] hydrogen shift): broken N1–H3; formed O2–H3; activation energy 46.7 kcal/mol

NC(=O)/[CH:1]=C/[CH2:2][CH2:3][CH3:4] → NC(=O)[CH2:1]C=[CH2:2].[CH2:3]=[CH2:4] (loss of ethylene): broken C2–C3, C4–H5; formed C1–H5; activation energy 62.2 kcal/mol

C[CH2:3]C/[CH:1]=C/C(N)=[O:2] → C[C@@H:3]1C[C@@H:1]1/C=C(/N)[OH:2] (rearrangement): broken C3–H4; formed C1–C3, O2–H4; activation energy 63.7 kcal/mol

CCC/C=[CH:1]/C(N)=[O:2] → CCCC=[C:1]=C(N)[OH:2] ([1,3] hydrogen shift): broken C1–H3; formed O2–H3; activation energy 68.7 kcal/mol

CCC/C=[CH:1]/[C:2](=O)[NH2:3] → CCCC=[CH2:1].O=[C:2]=[NH:3] (loss of isocyanic acid): broken C1–C2, N3–H4; formed C1–H4; activation energy 78.0 kcal/mol

CCC/C=[CH:1]/[C:2](=O)[NH2:3] → CCCC=[C:1]=[C:2]=O.[NH3:3] (loss of ammonia): broken C1–H4, C2–N3; formed N3–H4; activation energy 83.1 kcal/mol